Calculated reactions, lowest barriers found (electronic energies, gas phase; reactants and products apart; machine-learned potential)

Start: C=NC1(O)CC1
→ OC1=NCCC1: energy change -38.6 ± 0.4 kcal/mol, activation energy 39.4 ± 2.0 kcal/mol
→ C=C/C(O)=N\C: energy change -18.8 ± 0.4 kcal/mol, activation energy 46.6 ± 2.0 kcal/mol
→ C=N.O=C1CC1: energy change 28.4 ± 0.4 kcal/mol, activation energy 50.5 ± 0.4 kcal/mol
→ C=NC(=O)CC: energy change -25.0 ± 0.4 kcal/mol, activation energy 66.7 ± 0.5 kcal/mol
→ C=NC1=CC1.O: energy change 40.9 ± 0.4 kcal/mol, activation energy 80.8 ± 0.4 kcal/mol

Start: CC1NC=C(CN(C)C)O1
→ C/C=[NH+]/C=C(\[O-])CN(C)C: energy change 9.0 ± 0.7 kcal/mol, activation energy 21.7 ± 0.7 kcal/mol
→ C/C=[O+]\[C-](C=N)CN(C)C: energy change 50.0 ± 0.7 kcal/mol, activation energy 54.0 ± 0.7 kcal/mol
→ C=C1C=NC(C)O1.CNC: energy change 5.2 ± 0.7 kcal/mol, activation energy 62.3 ± 0.7 kcal/mol
→ C/C=N/CC(=O)CN(C)C: energy change -2.2 ± 0.7 kcal/mol, activation energy 70.6 ± 0.7 kcal/mol
→ C=CNCC(=O)CN(C)C: energy change -1.5 ± 0.7 kcal/mol, activation energy 79.0 ± 0.7 kcal/mol
→ C.CN(C)Cc1cnco1: energy change -5.5 ± 0.7 kcal/mol, activation energy 81.2 ± 0.8 kcal/mol

Start: C=C(C)N(C)C(C)CO
→ CC1COC(C)(C)N1C: energy change -13.2 ± 0.6 kcal/mol, activation energy 39.0 ± 0.6 kcal/mol
→ C/C=C/O.CN=C(C)C: energy change 11.6 ± 0.6 kcal/mol, activation energy 59.6 ± 0.7 kcal/mol
→ [CH-]=C(C)[NH+](C)C(C)CO: energy change 68.7 ± 0.7 kcal/mol, activation energy 72.4 ± 0.7 kcal/mol
→ C=C(C)N(C)C(=C)C.O: energy change 9.4 ± 0.6 kcal/mol, activation energy 74.0 ± 0.6 kcal/mol
→ C[C@H]1COC[C@H](C)N1C: energy change -7.5 ± 0.6 kcal/mol, activation energy 81.5 ± 0.6 kcal/mol
→ C[C@H]1COC[C@@H](C)N1C: energy change -5.0 ± 0.6 kcal/mol, activation energy 84.1 ± 0.6 kcal/mol
→ C[C@H]1CC[C@@](C)(O)N1C: energy change -22.7 ± 0.6 kcal/mol, activation energy 92.8 ± 0.6 kcal/mol
→ C=C(C)N(C)CC.C=O: energy change 19.7 ± 0.6 kcal/mol, activation energy 99.1 ± 0.6 kcal/mol

Start: CCOCN=O.CN(C=S)CN
→ CCO/C=N\OC(S)N(C)CN: energy change -16.1 ± 0.8 kcal/mol, activation energy 22.4 ± 0.9 kcal/mol